Computed reactions, easiest found (electronic energies, gas phase; products apart; ±0.02 eV)

**C#C/C(CO)=C(/C)N**
  C=C=C(CO)C(C)=N   barrier 1.87 eV   ΔE = -0.18 eV
  C=C=C=C(C)N.C=O   barrier 2.37 eV   ΔE = 1.32 eV
  C#C/C=C(/C)N.C=O   barrier 2.82 eV   ΔE = 0.79 eV
  C=C=C(CO)C(=C)N   barrier 3.20 eV   ΔE = 0.16 eV